Computed barriers and reaction energies (gas phase, no zero-point energy)

reactant: C(=[CH2:1])=[N:2][O:3][CH:4]1N[CH2:5]1
product: C([CH2:1][CH2:5]N[CH:4]=[O:3])#[N:2]
bonds: broken N2–O3, C4–C5; formed C1–C5
barrier: 19.7 ± 2.1 kcal/mol
reaction energy: -103.7 ± 0.5 kcal/mol